Calculated reaction path (gas phase, no zero-point energy; from a machine-learned potential, ±3 kJ/mol)

C=Cc1ccc(CC)[nH]1 → C=CC1=NC(CC)C=C1 ([1,5] hydrogen shift)

Reactant (Å):
C -0.809 1.113 1.110
C -0.413 0.048 1.959
C 0.028 -0.987 1.161
N -0.090 -0.563 -0.141
C -0.603 0.707 -0.190
C 0.512 -2.295 1.541
C 0.938 -3.258 0.715
C -0.796 1.421 -1.485
C 0.412 2.269 -1.884
H -1.199 2.071 1.410
H -0.447 0.026 3.035
H 0.119 -1.121 -0.947
H 0.512 -2.481 2.608
H 0.967 -3.129 -0.360
H 1.278 -4.208 1.099
H -1.678 2.055 -1.406
H -1.009 0.690 -2.269
H 0.246 2.754 -2.845
H 1.309 1.656 -1.962
H 0.598 3.038 -1.136

Transition state (Å), 204 kJ/mol above it:
C -1.062 0.923 1.016
C -0.463 -0.014 1.846
C 0.156 -0.974 1.035
N 0.034 -0.662 -0.280
C -0.787 0.540 -0.309
C 0.804 -2.202 1.478
C 1.302 -3.137 0.662
C -0.808 1.366 -1.556
C 0.450 2.223 -1.677
H -1.633 1.789 1.311
H -0.503 -0.039 2.924
H -1.221 -0.638 -0.550
H 0.873 -2.334 2.551
H 1.245 -3.022 -0.411
H 1.771 -4.025 1.058
H -1.698 1.997 -1.546
H -0.887 0.708 -2.421
H 0.437 2.804 -2.598
H 1.336 1.591 -1.680
H 0.529 2.913 -0.838

Product (Å), at 67 kJ/mol:
C -1.351 0.778 0.914
C -0.554 0.047 1.707
C 0.089 -0.958 0.843
N -0.279 -0.866 -0.393
C -1.233 0.234 -0.478
C 1.050 -1.954 1.331
C 1.662 -2.832 0.532
C -0.810 1.251 -1.541
C 0.529 1.910 -1.243
H -1.975 1.610 1.199
H -0.395 0.154 2.768
H -2.193 -0.198 -0.785
H 1.255 -1.947 2.394
H 1.456 -2.837 -0.529
H 2.366 -3.550 0.927
H -1.594 2.007 -1.622
H -0.762 0.730 -2.497
H 0.794 2.611 -2.032
H 1.317 1.161 -1.177
H 0.503 2.457 -0.302

Bond lengths, start to saddle to product (Å; atoms in order): N4–H12 1.00, 1.28, 2.07; C5–H12 2.11, 1.28, 1.10